Computed reactant, transition state and product (gas phase, no zero-point energy; machine-learned potential, ±6 kJ/mol)

CSc1ccc(N)cc1C → C.C=C1C=C(N)C=CC1=S (loss of methane)

21
reactant, positions in Å
C 0.4 -2.9 1.2
S 1.1 -1.4 1.9
C 0.2 -0.2 0.9
C -0.9 0.4 1.3
C -1.6 1.3 0.6
C -1.1 1.7 -0.7
N -1.8 2.5 -1.5
C 0.1 1.1 -1.1
C 0.8 0.1 -0.4
C 2.0 -0.4 -0.9
H -0.6 -3.0 1.3
H 0.7 -3.0 0.2
H 0.9 -3.7 1.8
H -1.3 0.1 2.3
H -2.5 1.7 0.9
H -1.3 3.0 -2.2
H -2.4 3.2 -1.0
H 0.4 1.4 -2.1
H 2.3 0.0 -1.8
H 2.0 -1.5 -1.0
H 2.9 -0.3 -0.2

21
transition state, 303 kJ/mol above the reactant
C 1.3 -3.1 -0.6
S 0.8 -1.3 2.3
C 0.1 -0.1 1.4
C -1.1 0.5 1.8
C -1.8 1.4 1.0
C -1.3 1.7 -0.3
N -2.0 2.6 -1.1
C -0.1 1.1 -0.7
C 0.6 0.2 0.1
C 1.8 -0.4 -0.4
H 0.2 -3.2 -0.5
H 1.6 -3.3 -1.7
H 1.9 -3.5 0.1
H -1.5 0.3 2.8
H -2.7 1.9 1.4
H -1.5 3.0 -1.9
H -2.6 3.2 -0.6
H 0.3 1.3 -1.7
H 2.1 -0.1 -1.4
H 1.5 -1.6 -0.6
H 2.6 -0.5 0.3

21
product, 143 kJ/mol relative to the reactant
C 0.7 -3.7 -0.4
S 1.1 -0.9 2.4
C 0.3 0.1 1.3
C -0.9 0.7 1.7
C -1.6 1.5 0.9
C -1.1 1.9 -0.4
N -1.9 2.7 -1.2
C 0.1 1.4 -0.8
C 0.9 0.5 0.0
C 2.1 0.1 -0.4
H -0.3 -3.9 -0.2
H 1.0 -4.0 -1.4
H 1.3 -4.2 0.3
H -1.3 0.4 2.7
H -2.6 1.9 1.2
H -1.5 3.2 -1.9
H -2.5 3.4 -0.6
H 0.5 1.7 -1.8
H 2.4 0.4 -1.4
H 0.9 -2.6 -0.3
H 2.7 -0.6 0.2

Changing bonds at start, saddle and product (Å; atoms numbered as listed): C1–S2 1.81, 3.54, 3.91; C10–H20 1.09, 1.21, 2.90; C1–H20 3.08, 1.55, 1.09